Easiest reactions found, calculated (electronic energies, gas phase; closed-shell steps only)

**N#C/C=C\[SiH3]**
→ [C-]#[N+]/C=C\[SiH3]: activation energy 244 ± 1 kJ/mol; ΔE = 90 ± 1 kJ/mol  ([1,2] shift of a group)
→ N=C=CC=[SiH2]: activation energy 250 ± 1 kJ/mol; ΔE = 170 ± 2 kJ/mol  ([1,5] hydrogen shift)
→ N#CC1C[SiH2]1: activation energy 263 ± 9 kJ/mol; ΔE = 26 ± 2 kJ/mol
→ [SiH2]=CC1C=N1: activation energy 294 ± 8 kJ/mol; ΔE = 252 ± 1 kJ/mol
→ [SiH3]N=C1C=C1: activation energy 303 ± 1 kJ/mol; ΔE = 157 ± 2 kJ/mol
→ C1=C[SiH2]N=C1: activation energy 354 ± 1 kJ/mol; ΔE = -60 ± 1 kJ/mol
→ N=C=C=C[SiH3]: activation energy 454 ± 2 kJ/mol; ΔE = 161 ± 1 kJ/mol

**N#C/C=C\C1CCC1**
→ C1=C/C=C/CCCN=1: activation energy 293 ± 2 kJ/mol; ΔE = 182 ± 2 kJ/mol  ([1,5] shift of a group)
→ N=C=C=CC1CCC1: activation energy 458 ± 2 kJ/mol; ΔE = 167 ± 2 kJ/mol